Calculated relative energies of isomers, kJ/mol (gas phase, electronic energies; best shapes found; ±3 kJ/mol)

CC[C@H]1C[C@@H](C)S1  0
C/C=C/SC(C)C  15
CC/C=[S+]\[C-](C)C  168

---

CS[C@@H]1/C(=N\O)C[C@@H]1S  0
CSCC(CC=S)N=O  59
CS[C@H]1[C@@H]2C[C@H]1N(O)S2  60
CS[C@H]1[C@@H](S)C[C@H]1N=O  66

---

CC(C)(C)O/N=[O+]/[SiH2]Cl  0
COC(C)(C)[N+](=O)[SiH2]Cl  9
CC(C)(C)O[N+](=O)[SiH2]Cl  37

---

C[SiH2]/C(=N\O)C1=CN1  0
C[SiH2][NH+]1C=C1/C=N/[O-]  23
C[SiH2]C(N=O)C1=CN1  73